Calculated relative energies of isomers, kcal/mol (gas phase, electronic energies; best shapes found; machine-learned potential)

isomer,energy
C=N[C@@](C)(O)[C@](C)(N)/C=C/S,0.0
C=N[C@@](C)(O)[C@](C)(N)CC=S,0.3 ± 0.8
C=N[C@@]1(C)O[C@@H](CS)[C@@]1(C)N,5.6 ± 0.8

isomer,energy
COS(=O)(=O)c1cccc(S(C)(=O)=O)c1,0.0
C=S(=O)(O)c1cccc(S(=O)(=O)OC)c1,47.7 ± 1.1
CS(=O)(=O)C1=CC=CC2=S(=O)(O)OCC12,54.3 ± 1.1

isomer,energy
CCSC(C)SCC(=O)S,0.0
CCSC(C)SCOC=S,16.4 ± 0.7
CCS[C@@H](C)S[C@@H]1O[C@@H]1S,31.8 ± 0.7
CCSC(C)[SH+][CH-]OC=S,75.3 ± 0.7

isomer,energy
CC(=O)OCOS(=O)(=O)c1ccccc1,0.0
C=C(O)OCOS(=O)(=O)c1ccccc1,27.6 ± 1.1
CC(=O)OCOC1C=CC(=S(=O)=O)C=C1,52.2 ± 1.1

isomer,energy
O=C[C@@]12O[C@@]3(F)O[C@@H]1[C@@H]2S3,0.0
O=C=C1O[C@@]2(F)O[C@@H]1CS2,3.2 ± 0.7
O=C1C2=C1OC(O)(F)SC2,16.2 ± 0.7
OC#COC1(F)OC=CS1,41.1 ± 0.7
O=C=C([O-])C1C[S+]=C(F)O1,42.7 ± 2.1

isomer,energy
CCSC(=O)C(C)C,0.0
CCOC(=S)C(C)C,12.1 ± 0.6
CCOC(S)=C(C)C,28.0 ± 0.6

isomer,energy
C=N/C(O)=C(\Br)C(=O)Cl,0.0
C=NC(=O)/C(Br)=C(\O)Cl,2.4 ± 0.6
C=[NH+]C(=O)/C(Br)=C(\[O-])Cl,5.7 ± 0.6

isomer,energy
CNC(C)C(=O)Cl,0.0
C=CC(O)(Cl)CN,9.7 ± 0.5
C[C@@]1(Cl)NC[C@@H]1O,14.5 ± 0.5
C[C@@H]1NC[C@]1(O)Cl,19.5 ± 0.5

isomer,energy
N[C@H]1CC=C[C@H]1C=S,0.0
S=C[C@@H]1C[C@H]2C[C@@H]1N2,14.8 ± 0.6
S/C=C1/C[C@H]2C[C@@H]1N2,16.7 ± 0.6
S/C=C\CC1CC=N1,19.9 ± 0.6

isomer,energy
CC/N=C(C)\C(N)=N/CS,0.0
CCC/N=C(N)\C(C)=N/S,2.8 ± 0.7
C=N/C(N)=C(/C)N(S)CC,26.6 ± 0.7